Loss of acetaldehyde: 6 computed examples (gas phase, no zero-point energy; closed-shell steps only)

barrier in kcal/mol
CCN(O)CC#CC(C)O | C#CCN(O)CC.CC=O | 81.7 ± 0.7
CN/C(=C\O)SCCO | CC=O.CN/C(S)=C\O | 78.2 ± 0.7
C=N/C(=C(/F)OCO)C(C)O | CC=O.CN=C=C(F)OCO | 60.5 ± 0.8
COC(C)OC(=O)OCN | CC=O.COC(=O)OCN | 86.9 ± 0.7
CC/C=C/[C@@H](C)[C@@H](C)O | C/C=C/CCC.CC=O | 45.7 ± 0.4
CC(=O)C(C)(C)CO[SiH3] | C=C(C)CO[SiH3].CC=O | 86.4 ± 0.7